Easiest reactions found, calculated (gas phase, electronic energies; products apart; closed-shell steps only; ±0.01 eV)

**[SiH3]C[SiH3]**

| product | barrier (eV) | reaction energy (eV) | kind |
|---|---|---|---|
| C=[SiH2].[SiH4] | 3.04 | +2.31 |  |
| [H][H].[SiH2]=C[SiH3] | 3.73 | +2.25 | loss of hydrogen |